Retro-[2+2] cycloaddition, calculated (electronic energies, gas phase; products apart; closed-shell steps only)

barrier, reaction energy in kcal/mol
CC[C@H]1N[C@H](F)O1 → CCC=N.O=CF: 37.4 ± 0.5, -1.6 ± 0.5
C=NC1(C)CCN1N → C=C.C=N/C(C)=N\N: 51.6 ± 2.1, 10.4 ± 0.6
CON1C[C@H](F)[C@H]1Cl → C=CF.CO/N=C\Cl: 53.7 ± 2.1, 10.5 ± 0.6
C[C@]1(O)OC(=C=O)[C@H]1F → CC(=O)O.O=C=C=CF: 54.4 ± 0.7, -11.1 ± 0.6
O=CC1(O)CCO1 → C=C(O)C=O.C=O: 54.6 ± 2.0, 9.8 ± 0.3
C/N=C1/COC1=O → C=C=NC.O=C=O: 54.8 ± 0.6, -11.4 ± 0.5
CCCN1CCC1 → C=C.C=NCCC: 60.0 ± 2.1, 14.6 ± 0.5
C#CC[C@H]1C[C@H](C)S1 → C#CCC=C.CC=S: 60.5 ± 2.1, 28.2 ± 0.6
C=CC1(NC)CCN1 → C=CC(=C)NC.C=N: 65.1 ± 2.1, 10.2 ± 0.6
C#CP1CCC1 → C#CP=C.C=C: 67.3 ± 2.0, 31.2 ± 0.4
O=C(CO)CC1CCC1 → C=C.C=CCC(=O)CO: 67.7 ± 2.0, 23.4 ± 0.4
O=C(C[SiH3])C(O)C1CCC1 → C=C.C=CC(O)C(=O)C[SiH3]: 70.1 ± 2.1, 23.5 ± 0.7